Calculated reaction energies (gas phase, electronic energies; reactants and products apart; ±0.7 kcal/mol)

CC(=N)[CH2:3]C=[S:4].COC(O)[N:1]=[NH:2] → COC(O)[NH:1][NH:2][S:4]/C=[CH:3]\C(C)=N (addition): broken C3-H5; formed N1-H5, N2-S4; energy change -13.2 kcal/mol

CO[CH:1](O)N=[NH:2].C[C:3](CC=S)=[NH:4] → CO/[C:1](O)=N\[NH:2][C:3](C)(CC=S)[NH2:4] (addition): broken C1-H5; formed N2-C3, H5-N4; energy change -31.0 kcal/mol

C[S:1](=O)(Cl)=[O:2].O[BH2:3] → C[SH:1](=O)(Cl)[O:2][BH:3]O (addition): broken B3-H4; formed S1-H4, O2-B3; energy change 8.7 kcal/mol

B[OH:3].C[S:1](=O)(Cl)=[O:2] → B[O:3][S:1](C)(=O)(Cl)[OH:2] (addition): broken O3-H4; formed S1-O3, O2-H4; energy change 37.0 kcal/mol

C[S:1](=O)(=[O:2])[Cl:3].[BH2:4][OH:5] → C[S:1](=O)([O:2][BH2-:4][Cl:3])=[OH+:5] (two become one): broken S1-Cl3, B4-O5; formed S1-O5, O2-B4, Cl3-B4; energy change -2.2 kcal/mol

C[S:1](=O)(=O)[Cl:2].O[BH2:3] → C[SH:1](=O)=O.O[BH:3][Cl:2] (exchange): broken S1-Cl2, B3-H4; formed S1-H4, Cl2-B3; energy change -26.3 kcal/mol

CS([CH2:1]S(=O)(=O)Cl)=[O:2].[CH2:3]=[PH:4] → C[S+]([CH:1]=S(=O)([O-])Cl)[O:2][PH:4][CH3:3] (addition): broken C1-H5; formed O2-P4, H5-C3; energy change -20.5 kcal/mol

CS(=O)[CH2:1]S(=O)(Cl)=[O:2].[CH2:3]=[PH:4] → CS(=O)[CH:1]=S(=O)(Cl)[O:2][PH:4][CH3:3] (addition): broken C1-H5; formed O2-P4, H5-C3; energy change 5.3 kcal/mol

O=S(=O)(Cl)CS([CH3:1])=[O:2].[CH2:3]=[PH:4] → O=S(=O)(Cl)C[S+]([CH2-:1])[O:2][PH:4][CH3:3] (addition): broken C1-H5; formed O2-P4, H5-C3; energy change -8.4 kcal/mol

CS([CH2:1]S(=O)(=O)Cl)=[O:2].[CH2:3]=[PH:4] → C[S+]([CH:1]=S(=O)([O-])Cl)[O:2][CH2:3][PH2:4] (addition): broken C1-H5; formed O2-C3, H5-P4; energy change 2.3 kcal/mol